Loss of hydrogen: 10 computed examples (gas phase, electronic energies; products apart, ions in contact; closed-shell steps only; machine-learned potential)

(reaction energy; kcal/mol)
NCS[SiH2]N>>N[SiH]1NCS1.[H][H]  4.8 ± 0.3
B/C(C)=C\CC>>CC1=CCCB1.[H][H]  5.9 ± 0.4
CC(C)=C=CN>>C=C(C)C#CN.[H][H]  37.2 ± 0.4
C[C@H]1CN=NC[C@H]1F>>C[C@H]1C=NN=C[C@H]1F.[H][H]  29.9 ± 0.6
CCC(O)(Br)[SiH2]OC>>CCC(=O)[SiH](Br)OC.[H][H]  -8.4 ± 0.6
CN1CSC(O)=C(S)N1>>CN1CSC(=O)C(=S)N1.[H][H]  11.1 ± 0.6
CC(C)=CC(C)(CO)N(C)N>>C=[N+]([NH-])C(C)(C=C(C)C)CO.[H][H]  46.8 ± 0.8
B/C(CCC)=C(\C)O>>B/C(=C/CC)C(C)=O.[H][H]  29.8 ± 0.6
O=[N+]1CC(O)O1>>O=[N+]=CC(=O)O.[H][H]  23.8 ± 0.4
CCC(CC)C(O)Cl>>CCC(CC)C(=O)Cl.[H][H]  16.6 ± 0.6